Hydrogen shift: 7 computed examples (electronic energies, gas phase; closed-shell steps only)

reaction energy, barrier in kcal/mol
CSC1=C(S)OCN1 → CSC1=[NH+][CH-]OC1S: +28 ± 1, 64 ± 1
ClC12C=C(CCN1)OC2 → ClC12[C-]=C(CC[NH2+]1)OC2: +61 ± 1, 66 ± 1
O[C@@H]1CNO[C@@H]1S → OC1C[NH2+]O[C-]1S: +62 ± 1, 67 ± 1
OC1(O)C=NNC(CF)C1 → OC1(O)C=N[NH2+]C(CF)[CH-]1: +68 ± 1, 73 ± 1
C[C@@H]1NNC[C@]1(F)ON → C[C-]1N[NH2+]CC1(F)ON: +68 ± 1, 74 ± 1
CO/C=C1/COC(F)=C1Cl → CO/C=C1/[CH-][O+]=C(F)C1Cl: +37 ± 2, 77 ± 1
Nc1ccc(C2CCC(=O)N2)cc1 → N=C1C=CC(C2CCC(=O)N2)=CC1: +27 ± 1, 82 ± 1